Isomers, calculated energies in kcal/mol (electronic energies, gas phase; best shapes found; ±0.6 kcal/mol)

NC12[BH2-][NH+]1CC=C2 < [BH3-]C1C=CNC1=[NH2+] < BC1(N)CC=CN1 < B[C@H]1C=CN[C@@H]1N
0.0, 6.7, 16.6, 19.5

C=C[C@H](C)[Si@@]1(C=C)CS1 < CC1=CC[C@H](C)[Si@H]1C=S < C=C[C@@H]1CCC[Si@H]1C=S < C=C[C@H](C)[Si@@H](C=C)C=S < C=C[Si]1(C=S)[C@@H](C)[C@@H]1C < C=C[Si]12[CH-][S+]1CCC2C
0.0, 4.0, 7.4, 23.6, 31.0, 34.0